Easiest reactions found, calculated (electronic energies, gas phase; reactants and products apart; from a machine-learned potential)

# C#[N+][O-].CSC[Si](C)(C)Cl
- CSC[Si](C)(C)Cl.[C-]#[N+]O: energy change 0.64 ± 0.03 eV, Ea = 1.48 ± 0.03 eV  (hydrogen shift, carried by another molecule)
- CSC[Si](C)(Cl)C/C=N\O: energy change -1.43 ± 0.03 eV, Ea = 1.79 ± 0.03 eV  (addition)
- C#N.CS(=O)C[Si](C)(C)Cl: energy change -1.66 ± 0.03 eV, Ea = 1.99 ± 0.03 eV  (substitution at oxygen)
- C/C=N\O[Si](C)(Cl)CSC: energy change -2.37 ± 0.03 eV, Ea = 2.16 ± 0.03 eV

* * *

# C#[N+][O-].C[Si](C)(Cl)Cc1ccccc1
- C[Si](C)(Cl)C[C@@]12C=CC=C[C@@H]1ON=C2: energy change -0.38 ± 0.04 eV, Ea = 1.03 ± 0.04 eV  (cycloaddition)
- C[Si](C)(Cc1ccccc1)O/N=C\Cl: energy change -0.96 ± 0.04 eV, Ea = 1.43 ± 0.04 eV
- C[Si](C)(Cl)Cc1ccccc1.[C-]#[N+]O: energy change 0.64 ± 0.04 eV, Ea = 2.78 ± 0.04 eV  (hydrogen shift, carried by another molecule)
- [CH]N(C)O[Si](C)(Cl)Cc1ccccc1: energy change -0.37 ± 0.04 eV, Ea = 3.19 ± 0.05 eV

* * *

# C#[N+][O-].C[Si](C)(Cl)C[N+](=O)[O-]
- C[Si](C)(Cl)CN([O-])OC=[N+]=O: energy change 1.11 ± 0.09 eV, Ea = 1.39 ± 0.09 eV  (addition)
- C=[N+]([O-])O/C=N\O[Si](C)(C)Cl: energy change -1.42 ± 0.03 eV, Ea = 1.40 ± 0.03 eV

* * *

# C#[N+][O-].C[Si](C)(Cl)CCF
- C[Si](C)(CCF)O/N=C\Cl: energy change -0.98 ± 0.03 eV, Ea = 1.38 ± 0.03 eV
- C=C[Si](C)(C)Cl.O/N=C\F: energy change -0.32 ± 0.03 eV, Ea = 2.10 ± 0.04 eV
- C[Si](C)(Cl)CCF.[C-]#[N+]O: energy change 0.64 ± 0.03 eV, Ea = 2.82 ± 0.03 eV  (hydrogen shift, carried by another molecule)

* * *

# C#[N+][O-].CN(C)C[Si](C)(C)Cl
- C[N+](C)(/C=N\[O-])C[Si](C)(C)Cl: energy change 0.09 ± 0.03 eV, Ea = 0.56 ± 0.03 eV  (addition)
- CN(C)C[Si](C)(C)O/N=C\Cl: energy change -0.99 ± 0.03 eV, Ea = 1.42 ± 0.03 eV
- CN(C)C(/C=N\O)[Si](C)(C)Cl: energy change -1.47 ± 0.03 eV, Ea = 1.84 ± 0.03 eV  (addition)
- C#N.C[N+](C)([O-])C[Si](C)(C)Cl: energy change -0.37 ± 0.03 eV, Ea = 2.07 ± 0.03 eV  (substitution at oxygen)
- CN(C)C[Si](C)(C)Cl.[C-]#[N+]O: energy change 0.64 ± 0.03 eV, Ea = 2.72 ± 0.03 eV  (hydrogen shift, carried by another molecule)

* * *

# C#[N+][O-].C[Si](C)(Cl)CCN
- C[Si](C)(Cl)CCN/C=N\O: energy change -1.48 ± 0.03 eV, Ea = 0.67 ± 0.03 eV  (addition)
- C[Si](C)(Cl)C(/C=N\O)CN: energy change -1.52 ± 0.03 eV, Ea = 1.82 ± 0.03 eV  (addition)